Calculated reactions and barriers (electronic energies, gas phase; products apart; closed-shell steps only; ±3 kJ/mol)

C=C1PCC[CH:1]=C1[S:2][NH:3][CH3:4] → C=C1PCC[CH2:1]C1=[S:2].[NH:3]=[CH2:4] (fragmentation): broken S2–N3, C4–H5; formed C1–H5; energy change 49 kJ/mol, activation energy 166 kJ/mol

C[N+](C)=CC(C([CH3:1])=[O:2])[C:3](C)=[O:4] → C[N+](C)=C[C@@H]1C(=[CH2:1])[O:2][C@:3]1(C)[OH:4] (rearrangement): broken C1–H5; formed O2–C3, H5–O4; energy change 89 kJ/mol, activation energy 267 kJ/mol